Calculated reactions, lowest barriers found (electronic energies, gas phase; products apart; closed-shell steps only)

C#CCC(F)C(=C=S)ON=O
→ C#CCC(F)C(=O)C(=S)N=O: Ea = 10 ± 2 kcal/mol, reaction energy -15 ± 2 kcal/mol

CN1CC(Br)=C[SiH](N)C1
→ C=NC[SiH](N)CC(=C)Br: Ea = 58 ± 1 kcal/mol, reaction energy 12 ± 1 kcal/mol
→ C[NH+]1CC(Br)=C[Si-](N)C1: Ea = 58 ± 1 kcal/mol, reaction energy 41 ± 1 kcal/mol
→ CN1CC(Br)=C[Si]1(C)N: Ea = 69 ± 1 kcal/mol, reaction energy -33 ± 1 kcal/mol
→ C=C(Br)C[SiH](N)/C=N\C: Ea = 90 ± 1 kcal/mol, reaction energy 16 ± 1 kcal/mol

C=C(Cl)C#N
→ C#CC#N.Cl: Ea = 82 ± 1 kcal/mol, reaction energy 29 ± 1 kcal/mol
→ C=C1N=C1Cl: Ea = 86 ± 1 kcal/mol, reaction energy 46 ± 1 kcal/mol
→ C=C=C=NCl: Ea = 87 ± 2 kcal/mol, reaction energy 59 ± 1 kcal/mol
→ N=C1C=C1Cl: Ea = 111 ± 1 kcal/mol, reaction energy 46 ± 1 kcal/mol
→ ClC1=C2NC12: Ea = 128 ± 1 kcal/mol, reaction energy 84 ± 1 kcal/mol